[1,4] hydrogen shift, calculated reaction energy and barrier (electronic energies, gas phase; closed-shell steps only; machine-learned potential)

reaction energy, barrier in kJ/mol
- BOC1COC(NC)=C1O → BOC1COC([NH2+]C)=C1[O-]: 127 ± 3, 139 ± 3
- C1CC[C+](C2CO2)C1 → C1=C(C2C[OH+]2)CCC1: -1 ± 1, 102 ± 2
- CN1CCCOC1C=S → C[N+]1=CCCOC1C[S-]: 106 ± 3, 206 ± 3
- O=CC1=CCN(O)C1=O → O=CC1=C([O-])[N+](=O)CC1: 108 ± 9, 302 ± 3
- NC1(N)CCC(F)=C1Cl → NC1([NH3+])CC=C(F)[C-]1Cl: 199 ± 3, 221 ± 3
- CC(C)(C)[SH+]Cc1ccncc1 → CC(C)(C)SCC1=CC=[N+]=CC1: 103 ± 4, 126 ± 4